Isomers by computed energy, kJ/mol (gas phase, electronic energies; best shapes found; from a machine-learned potential)

C=CC(N)O  0
C[C@H]1O[C@H]1N  34 ± 2
C[C@H]1N[C@@H]1O  44 ± 1
N[C@H]1C[C@@H]1O  50 ± 2

CNCC(=O)CSC#CN  0
CN1CC1(O)CSC#CN  78 ± 3
CN1C[C@]12CS[C][C@H](N)O2  150 ± 3
CN1C[C@]12CS[C][C@@H](N)O2  151 ± 3
[CH2-]/[N+](C)=C(\O)CSC#CN  171 ± 3
[CH2-]/[N+](C)=C(/O)CSC#CN  176 ± 3

S=C=NC/C=C/c1ccc(Cl)cc1  0
C=CC(SC#N)c1ccc(Cl)cc1  27 ± 4
C=C/C=C1\C=CC(Cl)=CC1N=C=S  120 ± 4
N#CS/C=C/CC1C=C=CC=C1Cl  349 ± 4

C[C@H]1CC[C@@](C)([SiH3])C1  0
CCC1CC(C)(C)[SiH2]1  41 ± 2
C/C([SiH3])=C/CC(C)C  54 ± 2
C/C=C/CC(C)(C)[SiH3]  62 ± 2

CC#CC(=N)COC=O  0
CC#CC1=NC(O)OC1  9 ± 3
C=C(C#CC)NOC=O  163 ± 3
CC#CC1=NOCOC1  180 ± 3
C=C=C=C1COCON1  266 ± 3
CC#CC1=COC[OH+][N-]1  419 ± 3

CO/C=C/CN=C=S  0
C=CC(OC)SC#N  24 ± 2
CO[C@H]1C[C@@H]1N=C=S  40 ± 2